[1,4] hydrogen shift, calculated (electronic energies, gas phase; closed-shell steps only; machine-learned potential)

reaction energy, barrier in kJ/mol
C#C/C=C(\N)C(=C)O | C#CCC(=[NH2+])C(=C)[O-] | 76 ± 2 | 163 ± 2
[NH2+]=NC1N=C([S-])S1 | N=NC1NC(=S)S1 | -168 ± 2 | 43 ± 9
CC(=O)C(F)=C=C=S | C=C([O-])/C(F)=C/C#[S+] | 122 ± 9 | 217 ± 9
C#CC(=S)C(C)=O | C#CC(=[SH+])C(=C)[O-] | 154 ± 9 | 232 ± 9
C=NC1CNC(C)=N1 | C=[NH+]C1CN=C(C)[N-]1 | 171 ± 2 | 213 ± 2
C=C=C(N=C)C(N)=O | C#[N+]/C(C=C)=C(/N)[O-] | 47 ± 2 | 209 ± 2